Calculated reactions, lowest barriers found (gas phase, electronic energies; reactants and products apart; closed-shell steps only)

Reactions of C=C(S)C#CCl.COBC(=O)F
  C=C(C#CCl)S[BH-](C#[O+])OC.F   barrier 10 ± 1 kcal/mol   energy change -3 ± 1 kcal/mol
  C=C(S)/C=C(\Cl)B(OC)C(=O)F   barrier 17 ± 1 kcal/mol   energy change -55 ± 1 kcal/mol  (addition)
  COBC1(F)CC(S)=C=C(Cl)O1   barrier 30 ± 1 kcal/mol   energy change 2 ± 1 kcal/mol  ([4+2] cycloaddition)
  COB(C(=O)F)C(Cl)=C=C(C)S   barrier 30 ± 1 kcal/mol   energy change -46 ± 1 kcal/mol  (addition)

---

Reactions of Clc1[nH+][c-]co1.NCC(F)C=O
  NC[C@H](F)[C@H]1O[C@@]2(Cl)N[C][C@@H]1O2   barrier 11 ± 1 kcal/mol   energy change -20 ± 1 kcal/mol  (cycloaddition)

---

Reactions of C=CC1CSNN(C)C1=O
  C=CC(C=S)C(=O)N(C)N   barrier 61 ± 2 kcal/mol   energy change 4 ± 1 kcal/mol
  C=CC1=C(O)N(C)NSC1   barrier 62 ± 1 kcal/mol   energy change 13 ± 1 kcal/mol  ([1,3] hydrogen shift)
  CN1NSCC2(CC2)C1=O   barrier 63 ± 1 kcal/mol   energy change 0 ± 1 kcal/mol
  C=C[C@H]1CSN2N(C)[C@@]12O   barrier 68 ± 1 kcal/mol   energy change 20 ± 1 kcal/mol
  CN1C(=O)C2CCN1SC2   barrier 77 ± 1 kcal/mol   energy change -21 ± 1 kcal/mol

---

Reactions of C=C(CN)COC=O
  C=C(C)CN.O=C=O   barrier 53 ± 1 kcal/mol   energy change -21 ± 1 kcal/mol  (loss of carbon dioxide)
  N/C=C1/COC(O)C1   barrier 57 ± 1 kcal/mol   energy change -1 ± 1 kcal/mol
  NCC1(OC=O)CC1   barrier 61 ± 1 kcal/mol   energy change 5 ± 1 kcal/mol
  C=CCOC=O.C=N   barrier 107 ± 1 kcal/mol   energy change 24 ± 1 kcal/mol

---

Reactions of CC1=NBON1.Cc1coc(Br)c1
  CC1=NOBN1C1(C)C=C(Br)OC1   barrier 35 ± 1 kcal/mol   energy change -20 ± 1 kcal/mol  (addition)
  CC1=CO[C@H](Br)[C@H]1N1BON=C1C   barrier 35 ± 1 kcal/mol   energy change -26 ± 1 kcal/mol  (addition)
  CC1=COC(Br)(N2BON=C2C)C1   barrier 40 ± 1 kcal/mol   energy change -28 ± 1 kcal/mol  (addition)
  CC1=NOBN1[C@H]1OC(Br)=C[C@@H]1C   barrier 42 ± 1 kcal/mol   energy change -24 ± 1 kcal/mol  (addition)
  C=C1NOBN1C1(C)C=C(Br)OC1   barrier 47 ± 1 kcal/mol   energy change 3 ± 1 kcal/mol  (addition)

---

Reactions of CC/N=C(\N=O)ON=C=O
  C/C=N/C(=N\O)ON=C=O   barrier 24 ± 2 kcal/mol   energy change -19 ± 2 kcal/mol  ([1,5] hydrogen shift)
  CC1NC(ON=C=O)=NO1   barrier 62 ± 2 kcal/mol   energy change -27 ± 2 kcal/mol